Reactions found by calculation (gas phase, no zero-point energy; relative to separate molecules; products apart, ions in contact; closed-shell steps only)

C=C=[C:3]=NC=[S:4].C=[C:1]=[C:2]1CC1Cl>>C=C=[C:3]1N=C[S:4][C:1](=C)[C@@:2]12C[C@H]2Cl
formed C1-S4, C2-C3
barrier 15.1 ± 0.8 kcal/mol; ΔE -78.6 ± 0.8 kcal/mol


CC=[C:1]=C=N[CH2:2]F>>C/C=[CH:1]\[C]/N=[CH:2]\F
broken C2-H3; formed C1-H3
barrier 53.8 ± 0.5 kcal/mol; ΔE 11.1 ± 0.5 kcal/mol

CC=[C:1]=C=N[CH2:2][F:3]>>C/C=[C:1](/[C]N=[CH2:2])[F:3]
broken C2-F3; formed C1-F3
barrier 61.4 ± 0.5 kcal/mol; ΔE 6.1 ± 0.5 kcal/mol

CC=C=[C:1]=N[CH2:2][F:3]>>CC=C=[C:1](N=[CH2:2])[F:3]
broken C2-F3; formed C1-F3
barrier 63.5 ± 0.5 kcal/mol; ΔE -3.0 ± 0.5 kcal/mol

CC=C=[C:1]=[N:2][CH2:3]F>>CC=C=[C:1]1[NH:2][CH:3]1F
broken C3-H4; formed C1-C3, N2-H4
barrier 83.0 ± 0.5 kcal/mol; ΔE 15.9 ± 0.5 kcal/mol


CCC(N)C=[C:4]=C=[CH:3][CH2:2][CH3:1]>>CCC(N)/C=[CH:4]/C#[CH:3].[CH2:1]=[CH2:2]
broken C1-H5, C2-C3; formed C4-H5
barrier 53.6 ± 0.7 kcal/mol; ΔE 20.2 ± 0.7 kcal/mol

CCC=C=[C:1]=C[CH:2](N)[CH2:3][CH3:4]>>CCC=C=[CH:1]/C=[CH:2]/N.[CH2:3]=[CH2:4]
broken C2-C3, C4-H5; formed C1-H5
barrier 58.6 ± 0.7 kcal/mol; ΔE 16.0 ± 0.7 kcal/mol

CC[CH:1]=C=C=C[CH:2](N)CC>>CC[CH2:1]C#C/C=[C:2](/N)CC
broken C2-H3; formed C1-H3
barrier 61.8 ± 0.7 kcal/mol; ΔE -17.5 ± 0.7 kcal/mol

CCC=C=C=C[CH:1]([NH2:2])[CH2:3]C>>CCC=C=C=C/[CH:1]=[CH:3]\C.[NH3:2]
broken C1-N2, C3-H4; formed N2-H4
barrier 76.0 ± 0.7 kcal/mol; ΔE 10.6 ± 0.7 kcal/mol

CCC(N)[CH:3]=C=C=[CH:2]C[CH3:1]>>CCC(N)[CH2:3]C#C[CH:2]1C[CH2:1]1
broken C1-H4; formed C1-C2, C3-H4
barrier 77.7 ± 0.7 kcal/mol; ΔE -1.7 ± 0.7 kcal/mol

CCC=C=C=C[CH:1]([NH2:2])[CH2:3]C>>CCC=C=C=C[CH:1]=[NH:2].C[CH3:3]
broken C1-C3, N2-H4; formed C3-H4
barrier 104.8 ± 0.7 kcal/mol; ΔE 15.9 ± 0.7 kcal/mol


CCCO[C:1](NC)([OH:2])[Cl:3]>>CCCO[C:1](NC)=[O:2].[ClH:3]
broken C1-Cl3, O2-H4; formed Cl3-H4
barrier 1.1 ± 0.6 kcal/mol; ΔE -13.1 ± 0.6 kcal/mol

CCCO[C:1](O)(NC)[Cl:2]>>CCCO/[C:1](O)=[NH+]/C.[Cl-:2]
broken C1-Cl2
barrier 10.8 ± 0.6 kcal/mol; ΔE -3.7 ± 0.6 kcal/mol

CCC[O:1][C:2](Cl)(NC)[OH:3]>>CCC[OH:1].CN[C:2](Cl)=[O:3]
broken O1-C2, O3-H4; formed O1-H4
barrier 47.2 ± 0.7 kcal/mol; ΔE -1.8 ± 0.6 kcal/mol

CCCO[C:1](Cl)([OH:2])[NH:3]C>>CCCO/[C:1](Cl)=[N:3]/C.[OH2:2]
broken C1-O2, N3-H4; formed O2-H4
barrier 58.0 ± 0.7 kcal/mol; ΔE 11.3 ± 0.6 kcal/mol


SN[C@H]1CCC[CH2:3][C@H:2]1[NH2:1]>>SNC1CCC[CH:3]=[CH:2]1.[NH3:1]
broken N1-C2, C3-H4; formed N1-H4
barrier 76.5 ± 0.7 kcal/mol; ΔE 16.6 ± 0.6 kcal/mol

C1CC[C@H:2]([NH:3][SH:4])[C@H]([NH2:1])C1>>C1CC[C:2](=[NH:3])C([NH2:1])C1.[SH2:4]
broken N1-H5, C2-H6, N3-S4; formed N1-H6, S4-H5
barrier 83.5 ± 0.6 kcal/mol; ΔE 2.2 ± 0.6 kcal/mol

SN[C@H:3]1CCCC[C@H:2]1[NH2:1]>>SN[CH2:3]CCCC[CH:2]=[NH:1]
broken N1-H4, C2-C3; formed C3-H4
barrier 109.2 ± 0.6 kcal/mol; ΔE 20.1 ± 0.6 kcal/mol


CC(C)[CH:1](C1=[CH:4]C1)[CH2:2][OH:3]>>CC(C)[CH:1]=C1C[CH2:4]1.[CH2:2]=[O:3]
broken C1-C2, O3-H5; formed C4-H5
barrier 39.9 ± 0.4 kcal/mol; ΔE 5.9 ± 0.4 kcal/mol

CC(C)C(C[OH:1])[C:2]1=[CH:3]C1>>CC(C)C1C[O:1][C:2]12C[CH2:3]2
broken O1-H4; formed O1-C2, C3-H4
barrier 64.6 ± 0.4 kcal/mol; ΔE -14.1 ± 0.4 kcal/mol

CC(C)[CH:1](C1=CC1)[CH2:2][OH:3]>>CC(C)[CH2:1]C1=CC1.[CH2:2]=[O:3]
broken C1-C2, O3-H4; formed C1-H4
barrier 91.7 ± 0.4 kcal/mol; ΔE 19.2 ± 0.4 kcal/mol


CC[C:1](NC)([CH3:2])[O:3]C(C)C>>CC(C)[OH:3].CC[C:1](NC)=[CH2:2]
broken C1-O3, C2-H4; formed O3-H4
barrier 48.8 ± 0.7 kcal/mol; ΔE 14.3 ± 0.7 kcal/mol

CN[C:2](C)([CH2:1]C)[O:3]C(C)C>>CC(C)[OH:3].CN/[C:2](C)=[CH:1]/C
broken C1-H4, C2-O3; formed O3-H4
barrier 52.5 ± 0.7 kcal/mol; ΔE 14.8 ± 0.7 kcal/mol

CC(C)O[C:3](C)([CH2:2][CH3:1])[NH:4]C>>CC(C)O[C-:3](C)[NH2+:4]C.[CH2:1]=[CH2:2]
broken C1-H5, C2-C3; formed N4-H5
barrier 92.4 ± 0.7 kcal/mol; ΔE 84.9 ± 0.7 kcal/mol


C[Si](C)(C)C([CH2:3][C:2]#[CH:1])=[S:4]>>C[Si](C)(C)c1[cH:3][cH:2][cH:1][s:4]1
broken C3-H5; formed C1-S4, C2-H5
barrier 32.7 ± 0.6 kcal/mol; ΔE -56.1 ± 0.6 kcal/mol

C[Si](C)(C)[C:3]([CH2:2]C#[CH:1])=[S:4]>>C[Si](C)(C)[CH:3]1[CH:2]=C=[CH:1][S:4]1
broken C2-H5; formed C1-S4, C3-H5
barrier 40.0 ± 0.7 kcal/mol; ΔE 16.3 ± 0.6 kcal/mol